Computed reactions, easiest found (electronic energies, gas phase; relative to separate molecules; products apart, ions in contact; closed-shell steps only; from a machine-learned potential)

reaction, barrier, reaction energy (kcal/mol)
C/N=C1/CC(=O)N=C1C >> C=C1NC(=O)C/C1=N/C  68.0 ± 0.6  -6.8 ± 0.6
C/N=C1/CC(=O)N=C1C >> CNC1=CC(=O)N=C1C  70.1 ± 0.6  -3.2 ± 0.6
C/N=C1/CC(=O)N=C1C >> C/N=C1/C=C(O)N=C1C  74.7 ± 0.6  10.4 ± 0.6
C/N=C1/CC(=O)N=C1C >> C=N[C@]12C[C@@]1(O)N=C2C  79.7 ± 0.6  60.6 ± 0.6
C/N=C1/CC(=O)N=C1C >> C/N=C(/C=C=O)C(C)=N  85.8 ± 0.6  22.1 ± 0.6
C/N=C1/CC(=O)N=C1C >> C=C1N=C(O)C/C1=N/C  100.7 ± 0.7  3.9 ± 0.6
C/C=C(\CC)C(O)Cl >> C/C=C(/C=O)CC.Cl  26.2 ± 0.6  5.1 ± 0.6
C/C=C(\CC)C(O)Cl >> C.C=CC(=C)C(O)Cl  82.0 ± 2.1  20.9 ± 0.6
C/C=C(\CC)C(O)Cl >> CCC1(C(O)Cl)CC1  89.0 ± 2.1  6.5 ± 0.6
C=C(S)C1=NC1.CC1[SiH2]C1=N >> C/C(S)=C1/CN1[Si@H]1C(=N)[C@@H]1C  23.3 ± 0.8  -37.4 ± 0.8
C=C(S)C1=NC1.CC1[SiH2]C1=N >> C=C(S[C@]1(N)[SiH2][C@H]1C)C1=NC1  24.3 ± 0.8  -30.4 ± 0.8
C=C(S)C1=NC1.CC1[SiH2]C1=N >> C=C(S[SiH2]C(C)C=N)C1=NC1  25.0 ± 0.8  -64.3 ± 0.8
C=C(S)C1=NC1.CC1[SiH2]C1=N >> CC(=[SH+])C1=NC1.CC1[SiH]=C1[NH-]  32.7 ± 2.2  31.6 ± 2.2
PN1CC1N=S >> P=NC/C=N\S  6.9 ± 2.0  -25.5 ± 2.1
PN1CC1N=S >> P=NC/C=N/S  17.6 ± 2.0  -25.6 ± 2.0
PN1CC1N=S >> PN1C=NSC1  21.0 ± 2.0  -51.6 ± 2.1
PN1CC1N=S >> PN1C/C1=N\S  53.3 ± 2.1  -9.1 ± 2.0
CC(=S)PCS.F/C=C1/NCS1 >> C[C@H](PCS)S[C@H](F)C1=NCS1  15.5 ± 0.8  -28.1 ± 0.8
FC12C=C1S2.N#C/C=C/Cl >> N#C[C@H]1[C@H](Cl)[C@@]12C=C(F)S2  0.2 ± 0.8  -62.3 ± 0.7
C1=CCOCOC1 >> C=CCCOC=O  54.1 ± 0.3  -17.4 ± 0.3
C1=CCOCOC1 >> C=CC1COCO1  65.4 ± 0.3  1.2 ± 0.3
C1=CCOCOC1 >> C1=COCOC=C1.[H][H]  69.5 ± 0.5  23.4 ± 0.3
C1=CCOCOC1 >> C=C/C=C\OCO  75.0 ± 0.4  3.8 ± 0.3
C1=CCOCOC1 >> C=CC1CO1.C=O  81.9 ± 0.3  35.9 ± 0.3
C1=CCOCOC1 >> CC1=CCOCO1  114.0 ± 0.3  -10.5 ± 0.3
F[B-](F)(F)/[O+]=C/C1CO1 >> FB(F)O[C@H](F)[C@H]1CO1  28.5 ± 0.6  4.4 ± 0.6
F[B-](F)(F)/[O+]=C/C1CO1 >> F[B-](F)(F)[O+]1C=COC1  44.3 ± 0.6  -3.9 ± 0.7
C[C@H]1SNCS[C@@]1(O)Br >> Br.CC1SNCSC1=O  25.9 ± 0.6  6.3 ± 0.7
C[C@H]1SNCS[C@@]1(O)Br >> C=NS[C@H](C)[C@@](O)(S)Br  45.3 ± 0.7  18.3 ± 0.6
C[C@H]1SNCS[C@@]1(O)Br >> C[C@]1(Br)SNCS[C@H]1O  46.3 ± 0.7  -0.7 ± 0.6
C[C@H]1SNCS[C@@]1(O)Br >> CC(SNCS)C(=O)Br  53.3 ± 0.6  4.3 ± 0.6
C[C@H]1SNCS[C@@]1(O)Br >> CC1=C(O)[SH+]CNS1.[Br-]  75.1 ± 0.7  35.6 ± 0.7
N=C1CNOC1(CF)CCl >> N=C(CNO)/C(=C/Cl)CF  72.6 ± 0.7  10.6 ± 0.7
N=C1CNOC1(CF)CCl >> N=CC(=N)C(O)(CF)CCl  77.9 ± 0.7  -29.8 ± 0.7
N=C1CNOC1(CF)CCl >> NC1=CNOC1(CF)CCl  83.3 ± 0.7  1.4 ± 0.7
N=C1CNOC1(CF)CCl >> N[C@]12CN1O[C@]2(CF)CCl  91.4 ± 0.7  25.9 ± 0.7
N=C1CNOC1(CF)CCl >> N#CCNOC(CF)CCl  98.7 ± 0.7  1.8 ± 0.7
N#CC1=C=C[C]O1 >> N#CC#CC=C=O  26.5 ± 2.2  -72.3 ± 2.1
N#CC1=C=C[C]O1 >> N#CC1=C=C=CO1  63.7 ± 2.1  -3.3 ± 2.1
C=C(C)[C@]1(C)C=CO[C@H]1C >> C=CC(C)(/C=C\O)C(=C)C  63.7 ± 0.4  13.3 ± 0.4
C=C(C)[C@]1(C)C=CO[C@H]1C >> C[C@@H]1O[C@H]2C[C@]3(C)[C@H]2[C@]13C  65.4 ± 0.4  11.8 ± 0.4
C=C(C)[C@]1(C)C=CO[C@H]1C >> C=C1C[C@H]2C[C@]1(C)[C@H](C)O2  65.8 ± 2.0  -12.0 ± 0.4
C=C(C)[C@]1(C)C=CO[C@H]1C >> C=C(C)/C(=C/C=O)C(C)C  71.3 ± 0.5  1.5 ± 0.5
C=C(C)[C@]1(C)C=CO[C@H]1C >> C=CC(C)(CC=O)C(=C)C  73.9 ± 0.4  7.0 ± 0.4
C=C(C)[C@]1(C)C=CO[C@H]1C >> C#CC.CC1=CCOC1C  76.8 ± 0.5  36.8 ± 0.4